Calculated relative energies of isomers, kcal/mol (gas phase, electronic energies; best shapes found; from a machine-learned potential, ±0.5 kcal/mol)

| isomer | energy |
|---|---|
| CCC#CCCC(=O)O | 0 |
| CC[C@@]12C=CC[C@@H](O1)O2 | 17 |
| CCC(O)=C=CCC=O | 25 |
| CCC1=C=CCC(O)O1 | 42 |